Calculated relative energies of isomers, kcal/mol (gas phase, no zero-point energy; best shapes found; machine-learned potential)

| isomer | energy |
|---|---|
| CC(C)[C@@]1(C)CO[Si@@H](O)C1 | 0 |
| CC(C)C(C)C[SiH2]OC=O | 32 ± 1 |
| CC(C)C(C)(C=O)C[SiH2]O | 37 ± 1 |
| CC(C)[C@@]1(C)C[SiH2]O[C@H]1O | 38 ± 1 |

---

| isomer | energy |
|---|---|
| CC(=O)CC(O)/C=C/C=O | 0 |
| CC1=C[C@@H](O)[C@H](CC=O)O1 | 1 ± 1 |
| CC1=C[C@@H](O)[C@H](/C=C/O)O1 | 10 ± 1 |
| C=C(O)CC(O)/C=C/C=O | 13 ± 1 |
| CC(=O)C[C@@H]1O[C@@H]1/C=C\O | 17 ± 1 |
| C=C(C)OC(C=O)/C=C/O | 25 ± 1 |

---

| isomer | energy |
|---|---|
| CO/C(C#N)=C/C(C)C | 0 |
| COC1(C#N)CC1(C)C | 6 ± 1 |
| COC(=C=N)C=C(C)C | 28 ± 1 |
| CC(C)/C=C1\[C]NCO1 | 28 ± 1 |
| COC(=C=N)[C@@H]1C[C@H]1C | 37 ± 1 |

---

| isomer | energy |
|---|---|
| FCC1CCC=NN1 | 0 |
| N=NCCC/C=C/F | 24 ± 1 |
| FCC1CC[C]NN1 | 41 ± 1 |

---

| isomer | energy |
|---|---|
| C=C1CCC(C(Cl)=C=O)S1 | 0 |
| C=C(CC)SC#CC(=O)Cl | 18 ± 1 |
| C=C(CC)OC(Cl)=C=C=S | 32 ± 1 |

---

| isomer | energy |
|---|---|
| C=NC1=CC/C1=N\C | 0 |
| C/N=C1C=CC/1=N\C | 0 |
| C=CC(=C=NC)N=C | 6 ± 1 |
| C/N=C1\CC2CN=C12 | 33 ± 1 |
| C[N+]1=C2CC=C2[N-]C1 | 33 ± 1 |

---

| isomer | energy |
|---|---|
| C/C(=C\C(=S)Br)N=C=O | 0 |
| CC1=NC(=O)[C@@H]2S[C@]12Br | 1 ± 1 |
| C/C(N=C=O)=C(\Br)C=S | 2 ± 1 |
| C/C(N=C=O)=C(/Br)C=S | 2 ± 1 |
| C[C@@]1(N=C=O)[C@@H]2S[C@@]21Br | 32 ± 1 |
| C/C(=N/[C-]=O)C1=C[S+]1Br | 48 ± 1 |

---

| isomer | energy |
|---|---|
| C[C@@H]1OCC(=O)[C@H]1C | 0 |
| C=CC(=O)COCC | 23 ± 1 |
| C=C/C(O)=C\OCC | 31 ± 1 |
| C=C=C(O)COCC | 47 ± 1 |

---

| isomer | energy |
|---|---|
| O[C@@]1(Cl)C=C[C@H](C(F)F)O1 | 0 |
| O=C(Cl)/C=C\C(O)C(F)F | 0 |
| O/C(Cl)=C\C=C(\O)C(F)F | 13 ± 1 |
| O=C(Cl)C[C@@H]1O[C@@H]1C(F)F | 13 ± 1 |
| O/C(Cl)=C\[C@@H]1O[C@@H]1C(F)F | 27 ± 1 |
| OC(Cl)=C=CC(O)C(F)F | 35 ± 1 |

---

| isomer | energy |
|---|---|
| CSC1CNSN1 | 0 |
| CNS/N=C\SC | 4 ± 1 |
| C=NSNCSC | 12 ± 1 |
| CNSNCC=S | 14 ± 1 |
| CSC(N)CN=S | 19 ± 2 |
| CSC(CN)N=S | 21 ± 2 |